Lowest calculated barriers found (gas phase, no zero-point energy; products apart; closed-shell steps only; machine-learned potential)

reaction, barrier, reaction energy (kcal/mol)
OCC(O)(F)C=C=NO -> F.O=C(C=C=NO)CO | 35.0 ± 0.6 | +5.6 ± 0.6
OCC(O)(F)C=C=NO -> C#CNO.O=C(F)CO | 48.6 ± 0.6 | +25.9 ± 0.6
OCC(O)(F)C=C=NO -> C=O.O/N=C\C=C(\O)F | 59.7 ± 0.7 | +5.4 ± 0.6
OCC(O)(F)C=C=NO -> ONC1=CC(O)(F)CO1 | 59.9 ± 0.7 | -16.9 ± 0.6
OCC(O)(F)C=C=NO -> F.OCC(O)=C=C=NO | 61.0 ± 0.6 | +28.4 ± 0.6
OCC(O)(F)C=C=NO -> [O-][N+]#CCC(O)(F)CO | 63.8 ± 0.6 | -10.4 ± 0.6
OCC(O)(F)C=C=NO -> C=C=NO.O=C(F)CO | 70.0 ± 0.6 | +7.6 ± 0.6
C/C=C(\C=N/C)C(CS)OC -> C=N/C=C(\CC)C(CS)OC | 37.5 ± 0.8 | -3.7 ± 0.8
C/C=C(\C=N/C)C(CS)OC -> C=O.CCC(/C=N\C)=C/CS | 48.2 ± 0.8 | +9.4 ± 0.8
C/C=C(\C=N/C)C(CS)OC -> C/N=C\C(=C\OC)C(C)SC | 79.6 ± 0.8 | 0.0 ± 0.8
C/C=C(\C=N/C)C(CS)OC -> C/C=C(\C=N/C)COC.C=S | 106.2 ± 0.8 | +30.5 ± 0.8
C#CNBN -> C#C/N=[BH-]/[NH3+] | 56.7 ± 0.3 | +39.1 ± 0.4
C#CNBN -> C=C=[NH+][BH-]=N | 59.0 ± 0.4 | +46.0 ± 0.3
C#CNBN -> NB1C[C]N1 | 62.2 ± 0.3 | +21.9 ± 0.3
C#CNBN -> C=C=NBN | 80.7 ± 0.4 | -8.5 ± 0.3
Nc1ccc(/C=C\C([O-])O)cc1 -> Nc1ccc([CH-]C(O)C=O)cc1 | 19.6 ± 0.8 | +9.7 ± 0.8